Calculated reactions, lowest barriers found (gas phase, electronic energies; products apart; machine-learned potential, ±0.4 kcal/mol)

# COC(O)C(=O)C=C(C)C
* C=C(C)/C=C(\O)C(O)OC, barrier 34.0 kcal/mol, energy change 11.0 kcal/mol  ([1,5] hydrogen shift)
* CC(C)=CC(=O)C=O.CO, barrier 48.6 kcal/mol, energy change 17.7 kcal/mol  (loss of methanol)
* C=O.CC(C)=C/C(O)=C/O, barrier 61.3 kcal/mol, energy change 26.9 kcal/mol  (loss of formaldehyde)
* C=O.CC(C)/C=C(\O)C=O, barrier 68.4 kcal/mol, energy change 14.2 kcal/mol  (loss of formaldehyde)